Calculated relative energies of isomers, kcal/mol (gas phase, electronic energies; best shapes found)

isomer,energy
C=C1C=CC1=O,0.0
C#CC(=C)C=O,10.7 ± 0.3
C#CC(C)=C=O,11.2 ± 0.3
C=C1C(=C)C1=O,33.7 ± 0.3
C#CC1=C(O)C1,50.2 ± 0.3

isomer,energy
O=CCC(=O)C(=O)C(=O)O,0.0
O=C(O)C(=O)C(=O)C1CO1,21.6 ± 0.4
O=C1O[C@](O)([C@@H]2CO2)C1=O,30.4 ± 0.4
O=C1O[C@](O)([C@H]2CO2)C1=O,32.5 ± 0.5
O=C1O[C@]1(O)C(=O)[C@@H]1CO1,44.4 ± 0.4
O=C1/C(=C2/CO2)OC1(O)O,60.0 ± 0.4

isomer,energy
CC1CCOC1=O,0.0
CC1(C(=O)O)CC1,10.2 ± 0.3
CC1=C(O)OCC1,24.4 ± 0.3
C=C(C=O)CCO,29.9 ± 0.3
CC(=C=O)CCO,35.0 ± 0.3
C[C@]1(C=O)C[C@H]1O,35.4 ± 0.3

isomer,energy
NC(=O)C(=O)c1ccc(F)cc1,0.0
N=C(O)C(=O)c1ccc(F)cc1,14.6 ± 0.8
O=C1NC1(O)c1ccc(F)cc1,44.4 ± 0.8

isomer,energy
N[C@H]1C2=NCCO[C@@H]2C[C@@H]1F,0.0
C=C(F)C(N)C1=NCCOC1,16.3 ± 0.8
C=C(F)/C(N)=C1/COCCN1,17.1 ± 0.8
C=C(F)C(N)C(=C)NCC=O,18.3 ± 0.8
C[C@]1(F)[C@@H](N)[C@@]12COCC=N2,24.3 ± 0.8
N[C@]1(C2=NCCOC2)C[C@@H]1F,24.4 ± 0.8
C=C/N=C(\CO)C(N)C(=C)F,28.6 ± 0.8

isomer,energy
O=C1O[C@@H]2C[C@@]1(OC(F)(F)F)C2,0.0
CC(=O)CC(=C=O)OC(F)(F)F,11.6 ± 0.8
O=C=C(CCC=O)OC(F)(F)F,16.6 ± 0.8
O=C=C(/C=C\CO)OC(F)(F)F,28.0 ± 0.8
O=C=C(CC1CO1)OC(F)(F)F,39.1 ± 0.8

isomer,energy
C=C1OC(C)OC1=O,0.0
C=C1OC(=O)C(C)O1,2.1 ± 0.3
CC1(C=O)CC(=O)O1,5.0 ± 0.3
CC(=O)C(=O)C(C)=O,8.0 ± 0.3
CC(=O)OC(C)=C=O,16.8 ± 0.3

isomer,energy
CC(=O)C(=O)C(=O)S(C)=O,0.0
C=C(O)C(=O)C(=O)S(C)=O,6.0 ± 0.7
C=C1OC1(O)C(=O)S(C)=O,32.8 ± 0.7

isomer,energy
CC1=NC[C@]23C[C@@]2(O1)[C@@]3(C)N,0.0
C#CC(C)(N)C(=C)OC(C)=N,3.1 ± 0.8
C=C1NC1(C)C(=C)OC(C)=N,6.6 ± 0.8
C=C1OC(C)=NC[C-]2[NH2+]C12C,38.3 ± 0.8

isomer,energy
CC1(Br)COC1=O,0.0
C=C(Br)C(=O)OC,4.3 ± 0.5
OC1=C(Br)COC1,15.4 ± 0.5
CO/C=C(\Br)C=O,22.2 ± 0.5
COCC(Br)=C=O,32.2 ± 0.5